Isomers, calculated energies in kJ/mol (gas phase, no zero-point energy; best shapes found; ±3 kJ/mol)

| isomer | energy |
|---|---|
| C=CC(=O)C(=O)S | 0 |
| C=CC(=O)C(O)=S | 5 |
| C=CC1(O)SC1=O | 72 |

| isomer | energy |
|---|---|
| C[C@H](N)C[C@@]1(F)S[C@@H]1C | 0 |
| C[C@H](N)C[C@]1(F)S[C@@H]1C | 6 |
| C[C@H](N)/C=C(\F)[C@@H](C)S | 18 |
| C[C@@H]1N[C@H]1[C@@H](F)[C@@H](C)S | 55 |
| C[C@H]([NH3+])/[C-]=C(\F)[C@@H](C)S | 271 |

| isomer | energy |
|---|---|
| NN/C=C(\[S-])C#[S+] | 0 |
| NN/C=C1/SC1=S | 1 |
| NNC1SC1=C=S | 31 |
| N/[NH+]=C/SC#C[S-] | 60 |

| isomer | energy |
|---|---|
| C=C=C1CS(=O)CC1=O | 0 |
| C#CC(=C)C(=O)OSC | 27 |
| C#CC1C[S+]([CH2-])OC1=O | 90 |
| C#CC(=C=O)CS(C)=O | 95 |
| C=C1C(=O)/C1=C/S(C)=O | 184 |
| C#C/C([C-]=O)=C/[S+](C)O | 207 |
| C#CC(=C=O)C[S+]([CH2-])O | 217 |

| isomer | energy |
|---|---|
| CCC(C)(CN)C(N)=O | 0 |
| CCOC(=N)C(C)CN | 96 |
| CCO/C(N)=C(/C)CN | 154 |

| isomer | energy |
|---|---|
| O=C1[C@H](C(F)F)C[C@H]2C[C@@H]12 | 0 |
| O=C=C(CC1CC1)C(F)F | 109 |
| OC1=C(C(F)F)CC12CC2 | 162 |